Computed reactions and their energies (gas phase, electronic energies; products apart; ±0.5 kcal/mol)

{"reactant": "CCCC(O)SC", "reactions_kcal_mol": [{"product": "CCCC=O.CS", "reaction_energy": 15, "type": "loss of methanethiol"}, {"product": "CC/C=C\\SC.O", "reaction_energy": 14, "type": "loss of water"}, {"product": "CCC.CSC=O", "reaction_energy": 7}]}